[2,3] sigmatropic shift, calculated barrier and reaction energy (gas phase, electronic energies; from a machine-learned potential)

(barrier, reaction energy; kJ/mol)
CS(=O)CN=C=S → C=NC(=S)OSC: 114 ± 2, +48 ± 2
N=N[C@H]1C(=C=O)[C@@H]1C1=CC1 → [NH-][N+]1=C/C(=C/C2=CC2)C1=O: 97 ± 9, -62 ± 3
O=[N+]([O-])CN=C=S → C=NC(=S)ON=O: 177 ± 2, +54 ± 2
CC1=C=NSSC1 → CC1(C#N)CS1=S: 9 ± 2, -94 ± 2